Isomers, calculated energies in kJ/mol (gas phase, electronic energies; best shapes found; ±3 kJ/mol)

| isomer | energy |
|---|---|
| CN[C@H]1CCOC[C@H]1C | 0 |
| CCCOCC/C=N/C | 59 |
| CCCOCC/C=N\C | 70 |

| isomer | energy |
|---|---|
| C[C@@]12C[C@@](F)(CCO1)C2 | 0 |
| C=C[C@@]1(F)C[C@@](C)(O)C1 | 34 |
| C=C(F)CCOC(=C)C | 49 |
| C=C1CC(F)(CCO)C1 | 51 |
| CC1=CC(F)(CCO)C1 | 51 |